Lowest calculated barriers found (gas phase, no zero-point energy; products apart, ions in contact; closed-shell steps only; from a machine-learned potential, ±0.03 eV)

CC(=S)C(C#CF)C(C)(C)C
1. CC(C)(C)[C@H]1C2=C(F)S[C@]21C; barrier 1.76 eV; ΔE 0.77 eV
2. C/C(S)=C/C#CF.C=C(C)C; barrier 1.93 eV; ΔE 0.82 eV
3. C=C(C)C.CC(=S)C=C=CF; barrier 2.28 eV; ΔE 0.22 eV
4. C=C(S)C(C#CF)C(C)(C)C; barrier 2.55 eV; ΔE 0.19 eV  ([1,3] hydrogen shift)

---

CC[C@H](C)[Si@@H]1C[C@H](C)C1
1. C=CC.C=[SiH]C(C)CC; barrier 2.94 eV; ΔE 2.15 eV  (retro-[2+2] cycloaddition)
2. C=CC[Si@H](C)[C@@H](C)CC; barrier 4.15 eV; ΔE -0.12 eV
3. CCC(C)/[SiH]=C/C(C)C; barrier 4.22 eV; ΔE 1.12 eV

---

C=CC[C@]1(C)C[C@@]2(CN2S)N1
1. C=CCC1(C)CC(N=C)=[NH+]1.[SH-]; barrier 1.81 eV; ΔE 0.94 eV

---

C/N=C/C(C)(O)C(Cl)=C=O
1. CN[C@H]1O[C@@]1(C)C(Cl)=C=O; barrier 1.87 eV; ΔE 0.65 eV
2. C/N=C/C(C)=O.OC#CCl; barrier 2.35 eV; ΔE 2.06 eV
3. C/N=C/[C@]1(C)OC(=O)[C@@H]1Cl; barrier 2.61 eV; ΔE -0.77 eV
4. C=C(O)/C=N/C.OC#CCl; barrier 2.68 eV; ΔE 2.26 eV
5. C/N=C/C(C)=O.O=C=CCl; barrier 2.85 eV; ΔE 0.68 eV
6. C=C1C=[N+](C)C([O-])=C1Cl.O; barrier 3.22 eV; ΔE -0.03 eV  (loss of water)
7. C.C/N=C/C(=O)C(Cl)=C=O; barrier 4.00 eV; ΔE 0.19 eV  (loss of methane)